Calculated reactions (gas phase, electronic energies; relative to separate molecules; ±0.9 kcal/mol)

reactant: C/C=C(\S)C#N.O=C/C=C1\CS1
product: C/C=C(/C#N)SC1(CC=O)CS1
barrier: 42 kcal/mol